Loss of water, calculated barrier and reaction energy (electronic energies, gas phase; products apart, ions in contact; closed-shell steps only; ±0.02 eV)

(barrier, reaction energy; eV)
CC(O)(O)CB([O-])O>>CC(=O)C=[B-](O)O.O  1.39  -0.09
OSC1CCNN1O>>O.OSC1CCN=N1  1.45  -0.98
NC1(O)COCS1>>N=C1COCS1.O  2.31  0.47
C=C(F)[C@](C)(Br)[C@@](C)(O)OC>>C=C(F)C(C)(Br)C(=C)OC.O  2.95  0.74
CC[C@]1([C@@H](C)O)O[C@@H]1SC>>C=C[C@@]1(CC)O[C@@H]1SC.O  3.19  0.72
N[C@H]1C[C@@](O)(F)[C@@H]1S>>N[C@H]1C=C(F)[C@@H]1S.O  3.75  1.28
NCSCC(O)(CF)N=C=O>>NCS/C=C(/CF)N=C=O.O  3.39  0.67
C/C(O)=C(\F)CN>>C=C=C(F)CN.O  3.85  1.49
C[C@H](ON)C1=C[C@@]1(O)S>>CC(ON)C1=CC1=S.O  1.78  0.07